Isomers by computed energy, kJ/mol (electronic energies, gas phase; best shapes found)

| isomer | energy |
|---|---|
| ClC1=CCC=C2C=CC=CC12 | 0 |
| ClC#CCCc1ccccc1 | 53 ± 3 |
| C=C=C(Cl)C1C=CC=CC1=C | 158 ± 3 |
| ClC1=C=CCC2=CC=CC1C2 | 176 ± 3 |
| ClC1=C=CCC12C=CC=CC2 | 292 ± 3 |

---

| isomer | energy |
|---|---|
| N=C=CCc1ccco1 | 0 |
| NC#CCc1ccco1 | 51 ± 3 |
| C=C1C=CC(C#CN)O1 | 106 ± 3 |
| N=C=C1CC12CC=CO2 | 151 ± 3 |
| NC#C[C@@H]1[C@H]2C=CO[C@@H]12 | 154 ± 3 |
| NC#CCC=C=CC=O | 174 ± 3 |

---

| isomer | energy |
|---|---|
| CCCC(=O)C(=O)CC | 0 |
| C/C=C(\O)C(=O)CCC | 5 ± 2 |
| CCC[C@@]1(O)C(=O)[C@@H]1C | 159 ± 2 |

---

| isomer | energy |
|---|---|
| COC(C)(F)NC=S | 0 |
| COC(C)(F)/N=C/S | 33 ± 2 |
| COC(C)(F)SC=N | 58 ± 2 |